Loss of hydrogen cyanide, calculated (electronic energies, gas phase; products apart; closed-shell steps only; machine-learned potential)

barrier, reaction energy in kJ/mol
C=NOC(=O)O[SiH2]N | C#N.N[SiH2]OC(=O)O | 141 ± 2 | -138 ± 2
C=NC(=C)C(C)N=C | C#N.C=N/C(C)=C\C | 189 ± 2 | -2 ± 2
CSC(C)(C)SC=N | C#N.CSC(C)(C)S | 275 ± 2 | +41 ± 2
CC/N=C\Cl | C#N.CCCl | 303 ± 2 | +28 ± 2
N#CS[C@H]1[C@@H](F)[C@@H]1C#N | C#N.N#C[C@@H]1C(=S)[C@H]1F | 390 ± 9 | +141 ± 3